Partners for c1csc(C2CS2)c1: lowest computed barriers found (electronic energies, gas phase; reactants and products apart; closed-shell steps only; machine-learned potential, ±4 kJ/mol)

- isoprene → CC1=CC[C@@H]2SC([C@@H]3CS3)=C[C@@H]2C1 (barrier 125 kJ/mol, reaction energy -96 kJ/mol)
- hydroxyborane → OB[C@@H]1C=C[C@@H]([C@@H]2CS2)S1 (barrier 166 kJ/mol, reaction energy -62 kJ/mol)
- hydrogen bromide → Br[C@@]1([C@H]2CS2)C=CCS1 (barrier 94 kJ/mol, reaction energy 5 kJ/mol)
- nitric acid → ON1OCC(c2cccs2)SO1 (barrier 260 kJ/mol, reaction energy 26 kJ/mol)
- aniline → NC1=C[C@@H]2C=C[C@H]1[C@@H]1C=C([C@@H]3CS3)S[C@H]21 (barrier 184 kJ/mol, reaction energy 75 kJ/mol)
- nitrone → C=NC.O=S1CC1c1cccs1 (barrier 211 kJ/mol, reaction energy -63 kJ/mol)
- methyl azide → CN1N=N[C@@H]2C=C([C@H]3CS3)S[C@@H]21 (barrier 110 kJ/mol, reaction energy -46 kJ/mol)
- furan → C1=C[C@H]2O[C@@H]1[C@@H]1C=C([C@@H]3CS3)S[C@@H]12 (barrier 138 kJ/mol, reaction energy 21 kJ/mol)
- formaldehyde oxide → C1=C[C@@H]2COO[C@]2([C@@H]2CS2)S1 (barrier 13 kJ/mol, reaction energy -203 kJ/mol)
- phosphaethene → C=P[C@@]1([C@H]2CS2)CC=CS1 (barrier 149 kJ/mol, reaction energy -25 kJ/mol)
- pyridine → C1=C[C@@H]2N=C[C@H]1[C@H]1SC([C@H]3CS3)=C[C@H]12 (barrier 164 kJ/mol, reaction energy 52 kJ/mol)
- boron trifluoride → FCC(SB(F)F)c1cccs1 (barrier 183 kJ/mol, reaction energy 47 kJ/mol)
- methyl vinyl ether → CO[C@@H]1C[C@]2([C@@H]3CS3)C=C[C@H]1S2 (barrier 148 kJ/mol, reaction energy -29 kJ/mol)
- 1-methoxybutadiene → C/C=C\[C@@H](OC)[C@]1(c2cccs2)CS1 (barrier 204 kJ/mol, reaction energy -85 kJ/mol)
- silane → [SiH3][C@@]1([C@H]2CS2)C=CCS1 (barrier 184 kJ/mol, reaction energy -35 kJ/mol)